Lowest calculated barriers found (gas phase, electronic energies; reactants and products apart; closed-shell steps only)

**BC.Clc1ccc(C2CS2)cc1**

| product | barrier (kcal/mol) | reaction energy (kcal/mol) | kind |
|---|---|---|---|
| CB[C@H]1C=C(Cl)C=C[C@@H]1[C@H]1CS1 | 17.7 ± 0.9 | 0.0 ± 0.9 | addition |
| CB[C@H]1C=C(Cl)CC=C1[C@H]1CS1 | 40.6 ± 0.9 | -1.0 ± 0.9 | addition |
| BC(C)c1ccc(Cl)cc1.C=S | 46.4 ± 0.9 | 8.8 ± 0.8 |  |
| BC[C@H]1C=C([C@@H]2CS2)CC=C1Cl | 58.1 ± 0.9 | 7.8 ± 0.9 | addition |
| BC[C@H]1C=C(Cl)CC=C1[C@H]1CS1 | 58.7 ± 0.8 | 12.0 ± 0.9 | addition |

**C1CS1.C=COC**

| product | barrier (kcal/mol) | reaction energy (kcal/mol) | kind |
|---|---|---|---|
| COC1CCCS1 | 59.5 ± 2.1 | -40.8 ± 0.5 |  |
| C/[O+]=C/CCC[S-] | 60.5 ± 2.1 | 27.9 ± 2.1 |  |
| CO[C@H](C)[C@H]1CS1 | 66.1 ± 2.1 | -24.5 ± 0.5 | addition |
| COCCC1CS1 | 89.9 ± 0.5 | -22.3 ± 0.5 | addition |

**C=CC=C.CC(=O)NC1CS1**

| product | barrier (kcal/mol) | reaction energy (kcal/mol) | kind |
|---|---|---|---|
| C[C@]1(N[C@H]2CS2)CC=CCO1 | 41.7 ± 0.8 | -9.3 ± 0.8 | [4+2] cycloaddition |
| C/C=C\CN(C(C)=O)C1CS1 | 49.8 ± 0.8 | -16.2 ± 0.8 | addition |
| CC(=O)NC1CCC=CCS1 | 55.3 ± 0.8 | -36.4 ± 0.8 |  |
| C=C[C@H](C)N(C(C)=O)[C@@H]1CS1 | 56.3 ± 0.8 | -13.5 ± 0.8 | addition |